Reactions found by calculation (gas phase, electronic energies; reactants and products apart; closed-shell steps only; from a machine-learned potential)

reactant: C=C(C)CC(=O)/[CH:1]=C(\[O-])C[CH:2](C)C
product: C=C(C)CC(=O)[CH2:1]C(=O)C[C-:2](C)C
bonds: broken C2–H3; formed C1–H3
barrier: 271 ± 2 kJ/mol
reaction energy: +255 ± 2 kJ/mol


reactant: C=C(C)/[CH:1]=C/[OH:2].C[CH2:3][P:4](C)[NH:5]C
product: C/[CH:3]=[P:4]/C.C=C(C)[CH2:1]C=[O:2].C[NH2:5]
bonds: broken O2–H6, C3–H7, P4–N5; formed C1–H7, H6–N5
barrier: 193 ± 4 kJ/mol
reaction energy: +115 ± 4 kJ/mol


reactant: CC(C(Cl)=[CH2:2])=[S:3].NC1([OH:1])CNN1
product: C/C(=C(\Cl)[CH2:2][O:1]C1(N)CNN1)[SH:3]
bonds: broken O1–H4; formed O1–C2, H4–S3
barrier: 111 ± 4 kJ/mol
reaction energy: -46 ± 4 kJ/mol


reactant: C[N:1](C)[O:2]C(Cl)=[C:3]=NCCl
product: C[N:1](C)/[C:3](=N\CCl)C(Cl)=[O:2]
bonds: broken N1–O2; formed N1–C3
barrier: 76 ± 9 kJ/mol
reaction energy: -278 ± 3 kJ/mol

reactant: C[N:2]([CH3:1])[O:3]C(Cl)=[C:4]=NCCl
product: C[N:2]=[CH2:1].ClC/N=[CH:4]/C(Cl)=[O:3]
bonds: broken C1–H5, N2–O3; formed C4–H5
barrier: 82 ± 9 kJ/mol
reaction energy: -186 ± 3 kJ/mol

reactant: C[N:2]([CH3:1])[O:3]C(Cl)=[C:4]=NCCl
product: C[N:2]=[CH2:1].ClC/N=[CH:4]\C(Cl)=[O:3]
bonds: broken C1–H5, N2–O3; formed C4–H5
barrier: 93 ± 3 kJ/mol
reaction energy: -179 ± 3 kJ/mol

reactant: CN(C)O[C:1](=C=N[CH2:3]Cl)[Cl:2]
product: CN(C)O[C:1]#C/N=[CH:3]\Cl.[ClH:2]
bonds: broken C1–Cl2, C3–H4; formed Cl2–H4
barrier: 275 ± 3 kJ/mol
reaction energy: +101 ± 3 kJ/mol

reactant: CN(C)O[C:1](=C=N[CH2:3]Cl)[Cl:2]
product: CN(C)O[C:1]#C/N=[CH:3]/Cl.[ClH:2]
bonds: broken C1–Cl2, C3–H4; formed Cl2–H4
barrier: 275 ± 3 kJ/mol
reaction energy: +115 ± 3 kJ/mol


reactant: CO[P:1](OC)(OCCN)=[O:2].[O+](=[O:3])[O-:4]
product: CO[P:1]1(OC)(OCCN)[O:2][O:3]O[O:4]1
bonds: formed P1–O4, O2–O3
barrier: 179 ± 4 kJ/mol
reaction energy: +117 ± 4 kJ/mol


reactant: C/[CH:1]=C/[S:2][CH2:3][CH2:4]BP
product: C[CH2:1]C=[S:2].PB[CH:4]=[CH2:3]
bonds: broken S2–C3, C4–H5; formed C1–H5
barrier: 164 ± 2 kJ/mol
reaction energy: +84 ± 2 kJ/mol

reactant: C/[CH:1]=[CH:2]/SCCB[PH2:3]
product: C[CH:1]1[CH2:2]SCCB[PH:3]1
bonds: broken P3–H4; formed C1–P3, C2–H4
barrier: 229 ± 2 kJ/mol
reaction energy: -81 ± 2 kJ/mol

reactant: C/[CH:1]=[CH:2]/[S:3]CC[BH:4][PH2:5]
product: C[CH:1]1[CH2:2][S+:3]2CC[BH-:4]2[PH:5]1
bonds: broken P5–H6; formed C1–P5, C2–H6, S3–B4
barrier: 274 ± 3 kJ/mol
reaction energy: -94 ± 2 kJ/mol